Computed activation energies (electronic energies, gas phase; relative to separate molecules; closed-shell steps only)

COC(F)(CN)SC
- CO/C(=C/N)SC.F: barrier 2.13 ± 0.02 eV
- CO/C(F)=C/N.CS: barrier 2.90 ± 0.03 eV
- CO.CS/C(F)=C\N: barrier 3.55 ± 0.02 eV
- CF.COC(=S)CN: barrier 3.69 ± 0.02 eV
- COC(N)(F)CSC: barrier 3.80 ± 0.03 eV
- C=N.CO.CS[C]F: barrier 4.01 ± 0.03 eV


CC(C)P1CC1=C=O
- C=C1C(=O)P1C(C)C: barrier 1.51 ± 0.09 eV
- CC(C)=PCC#CO: barrier 2.58 ± 0.03 eV
- CC(C)=PCC=C=O: barrier 2.63 ± 0.02 eV
- CC(C)/P=C/C=C=O: barrier 2.76 ± 0.02 eV


C=C1NS1.C=CC1C2=C1C2
- C=C[C@H]1[C@H]2C[C@@]12CC1=NS1: barrier -0.15 ± 0.03 eV
- C(CC1=NS1)CC1C2=C1C2: barrier 0.92 ± 0.03 eV
- CC(CC1=NS1)C1C2=C1C2: barrier 1.03 ± 0.03 eV
- S=C1CCC(C2C3=C2C3)N1: barrier 1.25 ± 0.09 eV


C[BH2-][NH2+]CCBr
- CBNCCBr.[H][H]: barrier 1.80 ± 0.02 eV
- BNCCBr.C: barrier 2.02 ± 0.02 eV
- CC[NH2+][BH-](C)Br: barrier 2.76 ± 0.02 eV
- Br.C=C[NH2+][BH2-]C: barrier 2.90 ± 0.02 eV
- C[BH-]1[NH2+]CC1Br.[H][H]: barrier 3.77 ± 0.02 eV


C=C1NC(C)(C)C1C
- C=C(C)C(C)C(C)=N: barrier 2.45 ± 0.09 eV
- C=C=N.CC=C(C)C: barrier 2.55 ± 0.03 eV
- C=C(C)N/C(C)=C/C: barrier 2.85 ± 0.02 eV
- C[C@H]1[C@@H]2CN2C1(C)C: barrier 3.25 ± 0.02 eV
- C=CNC(C)(C)C=C: barrier 3.43 ± 0.09 eV


COC1NN1.Oc1co[nH]os1
- CO[C]NN.Oc1co[nH]os1: barrier 2.18 ± 0.04 eV